Computed reactions, easiest found (gas phase, electronic energies; products apart; closed-shell steps only; ±0.03 eV)

Start: CCC(Cl)C(=O)SOC
* C=O.CCC(Cl)C(O)=S, barrier 2.61 eV, reaction energy 0.24 eV  (loss of formaldehyde)
* C/C=C/C(=O)SOC.Cl, barrier 2.68 eV, reaction energy 0.65 eV  (loss of hydrogen chloride)
* C/C=C\C(=O)SOC.Cl, barrier 2.73 eV, reaction energy 0.72 eV  (loss of hydrogen chloride)
* CC/C(Cl)=C(\O)SOC, barrier 3.03 eV, reaction energy 0.69 eV  ([1,3] hydrogen shift)
* C=C.COS/C(O)=C/Cl, barrier 3.11 eV, reaction energy 1.92 eV  (loss of ethylene)
* COSC(=O)CC(C)Cl, barrier 3.15 eV, reaction energy -0.12 eV

---

Start: C/N=C(\N)ONC
* C=N.CNC(N)=O, barrier 1.42 eV, reaction energy -1.53 eV
* CNN(C)C(N)=O, barrier 2.27 eV, reaction energy -1.45 eV  ([1,3] shift of a group)
* C/N=C(\N)O.C=N, barrier 2.44 eV, reaction energy -0.88 eV